Computed reactions and barriers (electronic energies, gas phase; products apart; from a machine-learned potential, ±0.03 eV)

reactant: CS[CH:2](C=[CH2:1])[S:3](C)=[O:4]
product: CS/[CH:2]=C/[CH2:1][O:4][S:3]C
bonds: broken C2-S3; formed C1-O4
reaction energy: 0.13 eV
barrier: 0.95 eV

reactant: CS[CH:2](C=[CH2:1])[S:3](=O)[CH3:4]
product: CS/[CH:2]=C/[CH3:1].O=[S:3]=[CH2:4]
bonds: broken C2-S3, C4-H5; formed C1-H5
reaction energy: 0.59 eV
barrier: 1.75 eV

reactant: CS(=O)[CH:2](C=[CH2:1])[S:3][CH3:4]
product: CS(=O)/[CH:2]=C/[CH3:1].[S:3]=[CH2:4]
bonds: broken C2-S3, C4-H5; formed C1-H5
reaction energy: 1.09 eV
barrier: 1.97 eV

reactant: C=C[CH:1](SC)S(C)=[O:2]
product: C=C[C-:1](SC)[S+](C)[OH:2]
bonds: broken C1-H3; formed O2-H3
reaction energy: 0.88 eV
barrier: 2.06 eV

reactant: C=CC(SC)S([CH3:1])=[O:2]
product: C=CC(SC)[S+]([CH2-:1])[OH:2]
bonds: broken C1-H3; formed O2-H3
reaction energy: 1.33 eV
barrier: 2.33 eV

reactant: C=C[CH:1](C(=O)OC)S(C)=[O:2]
product: C=C/[C:1](=C(/[O-])OC)[S+](C)[OH:2]
bonds: broken C1-H3; formed O2-H3
reaction energy: 0.61 eV
barrier: 2.02 eV

reactant: C=C[CH:1](C(OC)=[O:4])[S:2](=O)[CH3:3]
product: C=C/[CH:1]=C(/OC)[OH:4].O=[S:2]=[CH2:3]
bonds: broken C1-S2, C3-H5; formed O4-H5
reaction energy: 1.56 eV
barrier: 2.17 eV

reactant: C=CC(S([CH3:1])=[O:2])[C:3](OC)=[O:4]
product: C=CC1[S+]([CH2-:1])[O:2][C:3]1(OC)[OH:4]
bonds: broken C1-H5; formed O2-C3, O4-H5
reaction energy: 1.72 eV
barrier: 2.76 eV

reactant: C=CC(C(=O)[O:2][CH3:3])S(C)=[O:1]
product: C=CC(C(=O)[O-:2])[S+](C)[O:1][CH3:3]
bonds: broken O2-C3; formed O1-C3
reaction energy: 1.25 eV
barrier: 3.19 eV

reactant: C=C[CH:1](OC(F)(F)F)S(C)=[O:2]
product: C=C[C-:1](OC(F)(F)F)[S+](C)[OH:2]
bonds: broken C1-H3; formed O2-H3
reaction energy: 1.08 eV
barrier: 2.02 eV

reactant: C=CC(OC(F)(F)F)S([CH3:1])=[O:2]
product: C=CC(OC(F)(F)F)[S+]([CH2-:1])[OH:2]
bonds: broken C1-H3; formed O2-H3
reaction energy: 1.22 eV
barrier: 2.26 eV

reactant: O=[S:3]([CH:2](Cl)C=[CH2:1])[CH3:4]
product: Cl/[CH:2]=C\[CH3:1].O=[S:3]=[CH2:4]
bonds: broken C2-S3, C4-H5; formed C1-H5
reaction energy: 0.55 eV
barrier: 1.76 eV

reactant: C=C[CH:1](Cl)S(C)=[O:2]
product: C=C[C-:1](Cl)[S+](C)[OH:2]
bonds: broken C1-H3; formed O2-H3
reaction energy: 1.02 eV
barrier: 2.02 eV

reactant: C=CC(Cl)S([CH3:1])=[O:2]
product: C=CC(Cl)[S+]([CH2-:1])[OH:2]
bonds: broken C1-H3; formed O2-H3
reaction energy: 1.28 eV
barrier: 2.22 eV